Calculated start, saddle point and product (electronic energies, gas phase; from a machine-learned potential, ±0.6 kcal/mol)

O[C@@]12C[SiH2][C@@H](O1)S2 → O=C(O)C[SiH2]C=S

Reactant (Å):
O -2.164 -0.232 -0.875
C -0.983 0.044 -0.278
C -0.091 -1.175 -0.076
Si 1.481 -0.265 0.457
C 0.530 1.367 0.239
O -0.207 1.037 -0.973
S -0.949 1.070 1.296
H -2.611 0.607 -1.037
H 0.019 -1.684 -1.034
H -0.511 -1.858 0.656
H 1.944 -0.536 1.830
H 2.595 -0.422 -0.497
H 0.932 2.371 0.222

Transition state (Å), 15.9 kcal/mol above it:
O 2.280 0.365 0.724
C 1.101 0.107 0.248
C 0.179 1.235 -0.065
Si -1.357 0.277 -0.622
C -0.583 -1.319 0.003
O 0.925 -1.053 -0.310
S -0.617 -1.122 1.769
H 2.747 -0.474 0.847
H 0.651 1.805 -0.873
H 0.059 1.882 0.797
H -1.491 0.402 -2.093
H -2.614 0.649 0.033
H -0.773 -2.304 -0.410

Product (Å), at -23.3 kcal/mol:
O 2.617 0.960 0.087
C 1.493 0.253 -0.130
C 0.247 1.035 0.144
Si -1.247 0.124 -0.530
C -1.430 -1.483 0.423
O 1.514 -0.895 -0.503
S -1.492 -1.461 2.044
H 3.354 0.368 -0.108
H 0.346 2.046 -0.249
H 0.137 1.130 1.228
H -1.097 -0.127 -1.975
H -2.453 0.940 -0.291
H -1.487 -2.441 -0.091

Changing bonds at start, saddle and product (Å; atoms numbered as listed): C2–S7 1.88, 2.60, 4.07; C5–O6 1.46, 1.56, 3.14